Isomers by computed energy, kcal/mol (electronic energies, gas phase; best shapes found; machine-learned potential, ±0.6 kcal/mol)

C[C@H]1CO[C@@H](N)[C@@H](Cl)C1=S < C[C@H]1CO[C@@H](N)S/C1=C\Cl < CC(COC=N)C(=S)CCl < C=C(C)/C(=C/Cl)SC(N)O < CC(CO)/C(=C/Cl)SC=N < CC1=C([CH-]Cl)[SH+]C(N)OC1
0, 5, 10, 15, 16, 83

C/C(=C/C(N)=S)SC(C)(C)Cl < C[C@H](SC(C)(C)Cl)[C@@H](S)C#N < CC(SC(C)(C)Cl)C(=S)C=N < C[C@H](SC(C)(C)Cl)[C@H]1SC1=N
0, 1, 14, 18

C[C@]1(N)CNS[C@H]1F < C[C@](N)(C=N)[C@H](F)S < C=NS[C@@H](F)[C@@H](C)N
0, 2, 14

C=C1C(N)=COC1(C)OC < C=C1C(=N)COC1(C)OC < CO/C(C)=C(\C)C(=N)C=O < C=CC(C)(OC)OCC#N < COC1(C)OCC2=C1CN2
0, 2, 7, 8, 42

COC(C)(F)CBr < COC(C)(Br)CF < CO[C@H](C)[C@H](F)Br
0, 6, 11

C/C=C1\CC(O)CC=C1C < C/C=C(C)\C(=C\C)CC=O ≈ C/C=C(C)/C(C)=C\CC=O < C=C(CC)/C(C)=C\CC=O
0, 16, 16, 18

CNC1=NPCN1 < C/N=C1\NCPN1 < CN=C=NPCN < C/N=C1\[N-]CP[NH2+]1
0, 2, 21, 40

C/C=C/C(C)(CC)ON ≈ C=C(C)C(C)(CC)ON < CCC(C)(ON)C1CC1 < CCC(C)([NH2+][O-])C1CC1
0, 0, 7, 22

NSCOCC=O < NCSOCC=O < NCSO/C=C\O < NCSO/C=C/O
0, 5, 6, 14

C=CC(=C\C)/C(=C/C)CC < C=CC1=C(CC)[C@H](C)[C@H]1C < C/C=C(\CC)C1=CCC1C
0, 2, 4